Computed reactions, easiest found (gas phase, no zero-point energy; relative to the pair in contact; products in contact)

**C=[N+]([O-])[O-].CC(=O)OCC1CC1**

| product | reaction energy (kJ/mol) | barrier (kJ/mol) | kind |
|---|---|---|---|
| CC([O-])(C[N+](=O)[O-])OCC1CC1 | +14 ± 4 | 45 ± 4 | addition |
| C=C([O-])OCC1CC1.C[N+](=O)[O-] | +31 ± 4 | 72 ± 4 | hydrogen transfer between molecules |
| C=CCCO[N+](=C)[O-].CC(=O)[O-] | +5 ± 4 | 176 ± 4 |  |
| C=[N+]=O.O=C([O-])OCC1CC1.[CH3-] | +102 ± 9 | 239 ± 9 |  |

**CC(=[OH+])CCC#N.O**

| product | reaction energy (kJ/mol) | barrier (kJ/mol) | kind |
|---|---|---|---|
| CC(=O)CCC#N.[OH3+] | -1 ± 2 | 1 ± 2 | hydrogen transfer between molecules |
| CC(O)([OH2+])CCC#N | +56 ± 2 | 163 ± 2 | addition |

**F.[C-]#CCN=C=O**

| product | reaction energy (kJ/mol) | barrier (kJ/mol) | kind |
|---|---|---|---|
| C#CC/N=C(/[O-])F | -32 ± 2 | 98 ± 2 | addition |